Calculated reactions (electronic energies, gas phase; closed-shell steps only; machine-learned potential)

**NC1CNC(=O)CC1=O**
1. NC1CN=C(O)CC1=O; barrier 44.2 ± 0.6 kcal/mol
2. NC1CNC(O)=CC1=O; barrier 59.8 ± 0.6 kcal/mol
3. C=NC(=O)C/C(O)=C/N; barrier 66.5 ± 0.6 kcal/mol
4. NC1CNC(=O)C=C1O; barrier 66.9 ± 0.6 kcal/mol
5. O=C1C[C@@]2(O)N[C@H]2CN1; barrier 67.7 ± 0.6 kcal/mol
6. C=C(O)C(N)CN=C=O; barrier 71.3 ± 0.6 kcal/mol
7. O=C1C[C@@]2(O)NC[C@@H]1N2; barrier 71.4 ± 0.6 kcal/mol
8. N=CCNC(=O)CC=O; barrier 93.7 ± 2.1 kcal/mol
9. CC(=O)C(N)CN=C=O; barrier 106.1 ± 0.7 kcal/mol
10. C=NC(=O)CC(=O)CN; barrier 110.2 ± 0.6 kcal/mol

---

**N=N[C@@H]1N[C@H](O)NCC1=S**
1. N#N.OC1NCC([S-])=C[NH2+]1; barrier 4.5 ± 0.7 kcal/mol
2. N=NC(N)C(=S)CNC=O; barrier 44.4 ± 0.7 kcal/mol

---

**COCC(=C(C)C)C(C)C**
1. C=C(C(C)C)C(C)C.C=O; barrier 47.7 ± 0.4 kcal/mol
2. C.C=C(C)/C(=C/C)COC; barrier 79.6 ± 0.4 kcal/mol

---

**CCN(C)/C=N/N**
1. CCN(C)/[C-]=N/[NH3+]; barrier 52.2 ± 0.5 kcal/mol
2. CC/N=C/N(C)N; barrier 73.3 ± 0.5 kcal/mol
3. CCN(C)CN=N; barrier 85.6 ± 0.5 kcal/mol

---

**NC1=C(C(=O)C(=O)Br)C1**
1. N=C1C[C@@]12C(=O)[C@]2(O)Br; barrier 53.3 ± 0.6 kcal/mol
2. NC1=CC/1=C(\O)C(=O)Br; barrier 55.2 ± 0.6 kcal/mol
3. NC1=CC1(Br)C(=O)C=O; barrier 61.9 ± 0.7 kcal/mol
4. N=C1C/C1=C(\O)C(=O)Br; barrier 71.8 ± 1.0 kcal/mol
5. CC(=C=N)C(=O)C(=O)Br; barrier 76.2 ± 0.7 kcal/mol

---

**COC(C)(C)[C@@H](O)[C@H](C)O**
1. C=C(C)[C@@H](O)[C@H](C)O.CO; barrier 69.4 ± 0.4 kcal/mol
2. CC(O)C=O.COC(C)C; barrier 96.9 ± 0.4 kcal/mol

---

**CCC1(C)CC=C1N**
1. C=C/C(N)=C(/C)CC; barrier 37.4 ± 0.6 kcal/mol
2. C#CN.C=C(C)CC; barrier 89.8 ± 2.1 kcal/mol
3. CCC(C)CC=C=N; barrier 91.2 ± 0.6 kcal/mol
4. CC1([C]N)CCCC1; barrier 104.4 ± 0.6 kcal/mol

---

**CS(=O)C[Si](C)(C)Cl**
1. [CH2-][S+](C)O[Si](C)(C)Cl; barrier 18.3 ± 0.6 kcal/mol
2. C[S+](O)[CH-][Si](C)(C)Cl; barrier 46.6 ± 0.6 kcal/mol
3. [CH2-][S+](O)C[Si](C)(C)Cl; barrier 50.7 ± 0.6 kcal/mol
4. C[S+](C)C[Si](C)([O-])Cl; barrier 71.7 ± 0.6 kcal/mol

---

**C/C=N/C(O)OCO**
1. C/C=N/C=O.OCO; barrier 45.4 ± 0.6 kcal/mol
2. C/C=N/C(O)O.C=O; barrier 51.4 ± 0.6 kcal/mol

---

**NOC1(Cl)CCNCC1=O**
1. Cl.O=C1CNCCC12NO2; barrier 58.9 ± 0.7 kcal/mol
2. NO[C@@]1(Cl)CCN2C[C@@]21O; barrier 63.5 ± 0.7 kcal/mol
3. NOC1(Cl)CCNC=C1O; barrier 73.1 ± 0.7 kcal/mol
4. C=C(O)C(Cl)(CC=N)ON; barrier 77.5 ± 0.7 kcal/mol
5. C=NCCC(Cl)(C=O)ON; barrier 87.2 ± 2.1 kcal/mol

---

**C/C=C(\N)[C@@]1(N)N[C@H]1S**
1. CC/C(N)=C(\N)NC=S; barrier 21.4 ± 0.6 kcal/mol
2. C/C=C(\N)C(=N)C(N)S; barrier 41.2 ± 0.6 kcal/mol
3. CC[C@]1(N)N[C@@H](S)C1=N; barrier 65.2 ± 0.7 kcal/mol

---

**C=C(C)C(=C=NCC=O)C#N**
1. CC1=C(C#N)/C(=N/CC=O)C1; barrier 32.0 ± 0.8 kcal/mol
2. C=N/C=C(/C#N)C(=C)C.[C-]#[O+]; barrier 39.2 ± 0.8 kcal/mol
3. CC(CCC=O)=C(C#N)C#N; barrier 40.8 ± 2.1 kcal/mol
4. C=C(C)C1=C=NC2CN=C1O2; barrier 65.7 ± 0.8 kcal/mol
5. C=C(C)C(C#N)C#[N+]/C=C\[O-]; barrier 66.2 ± 0.8 kcal/mol